Isomers by computed energy, kcal/mol (gas phase, electronic energies; best shapes found; machine-learned potential)

| isomer | energy |
|---|---|
| N=C(CCO)CC(N)=O | 0.0 |
| NC(=O)C/C(N)=C/CO | 4.8 ± 0.6 |
| N=C(O)CC(=N)CCO | 16.7 ± 0.6 |
| NC1(O)CC(CCO)=N1 | 30.4 ± 0.6 |

| isomer | energy |
|---|---|
| C=CC(=O)CN([SiH3])/C=C/N | 0.0 |
| C=C=C1CN[SiH2]C(CN)O1 | 13.3 ± 0.7 |
| C=C=C1CN([SiH3])C(CN)O1 | 14.5 ± 0.7 |
| C=C1[NH2+]CC2O[C-]1CN2[SiH3] | 56.3 ± 0.7 |
| C=C=C1CN([SiH3])[C-](C[NH3+])O1 | 80.8 ± 0.7 |

| isomer | energy |
|---|---|
| C=C(C)C(=N)CCCl | 0.0 |
| CC1(C)C(=N)CC1Cl | 3.5 ± 0.6 |
| C=C(C)[C@@]1(N)C[C@H]1Cl | 17.1 ± 0.6 |
| CC1=C(CCCl)NC1 | 19.6 ± 0.6 |

| isomer | energy |
|---|---|
| C=CC1=C(C)C(F)C(OC)=N1 | 0.0 |
| C=CC1=NC(OC)=C(F)C1C | 9.6 ± 0.8 |
| C=C=C1N=C(OC)[C@@H](F)[C@@H]1C | 13.9 ± 0.8 |
| C#CC1=N[C@@H](OC)[C@@H](F)[C@@H]1C | 26.3 ± 0.8 |
| C=C1/C(=N/C(=C/F)OC)C1C | 60.3 ± 0.8 |

| isomer | energy |
|---|---|
| CC(=S)C=O | 0.0 |
| C[C-]1C2O[S+]12 | 28.5 ± 0.4 |
| C=C=COS | 49.1 ± 0.4 |

| isomer | energy |
|---|---|
| CC1=C2COCN(C=O)C12 | 0.0 |
| C=C1C(=C)C1N(C=O)CO | 2.6 ± 0.7 |
| O=CN(CO)C1C2=C1CC2 | 47.1 ± 0.7 |

| isomer | energy |
|---|---|
| C[C@@]1(S)CCOC[C@]1(N)Br | 0.0 |
| C[C@@]1([C@@](N)(S)Br)CCOC1 | 2.8 ± 0.7 |
| C[C@@]1([C@@]([NH3+])([S-])Br)CCOC1 | 17.2 ± 0.7 |

| isomer | energy |
|---|---|
| C=C1C[C@@](C)(CO)[C@@H](O)S1 | 0.0 |
| C=CCC(C)(CO)C(O)=S | 7.0 ± 0.7 |
| CC(=S)CC(C)(C=O)CO | 9.3 ± 0.7 |
| C=C(CC(C)CO)SC=O | 11.5 ± 0.7 |
| C=C(S)CC(C)(C=O)CO | 12.3 ± 0.7 |
| C=C=C[C@@](C)(CO)[C@@H](O)S | 34.6 ± 0.7 |

| isomer | energy |
|---|---|
| ClC1CN=CO1 | 0.0 |
| C/C(Cl)=N\C=O | 0.6 ± 0.4 |
| ClC1COC=N1 | 1.1 ± 0.4 |
| ClC1N=CCO1 | 6.6 ± 0.4 |
| O=C/N=C\CCl | 8.6 ± 0.4 |
| [C-]#[N+]C(Cl)CO | 23.9 ± 0.5 |

| isomer | energy |
|---|---|
| CN(C)C=S | 0.0 |
| C/N=C(/C)S | 1.4 ± 0.3 |
| C=NC(C)S | 9.9 ± 0.3 |
| C=NCCS | 11.3 ± 0.3 |
| CNCC=S | 17.0 ± 0.3 |
| CN1CC1S | 27.5 ± 0.3 |